Easiest reactions found, calculated (gas phase, electronic energies; relative to separate molecules; from a machine-learned potential, ±0.6 kcal/mol)

reaction, reaction energy, barrier (kcal/mol)
C#N.C1=C(C2CO2)C1>>N=CC1(C2CO2)C=C1,-12,32
C#N.C1=C(C2CO2)C1>>C=NC1(C2CO2)C=C1,-4,42
C#N.C1=C(C2CO2)C1>>C=NC1C/C1=C1\CO1,-8,44
C#N.C1=C(C2CO2)C1>>N#CCC(O)C1=CC1,-42,62